Lowest calculated barriers found (gas phase, electronic energies; reactants and products apart; closed-shell steps only)

Reactant: C[BH-](C)/[NH+]=C\CC(C)(C)C
Product: C=C(C)C.C=C[NH2+][BH-](C)C
Barrier: 59.3 ± 0.7 kcal/mol
Reaction energy: 30.6 ± 0.7 kcal/mol

Reactant: C[BH-](C)/[NH+]=C\CC(C)(C)C
Product: C[B-]1(C)[NH2+]C1CC(C)(C)C
Barrier: 61.7 ± 0.8 kcal/mol
Reaction energy: -6.5 ± 0.7 kcal/mol

Reactant: C[BH-](C)/[NH+]=C\CC(C)(C)C
Product: CBN(C)CCC(C)(C)C
Barrier: 75.3 ± 0.7 kcal/mol
Reaction energy: -18.1 ± 0.7 kcal/mol

Reactant: C[BH-](C)/[NH+]=C\CC(C)(C)C
Product: C[BH-](C)[NH2+]/C=C/C(C)(C)C
Barrier: 88.3 ± 0.7 kcal/mol
Reaction energy: 5.3 ± 0.7 kcal/mol

---

Reactant: C=C=CC1CO1.NCC(=O)CCl
Product: C=C([CH-]C1CO1)[NH2+]CC(=O)CCl
Barrier: 25.4 ± 0.8 kcal/mol
Reaction energy: 14.4 ± 0.9 kcal/mol

Reactant: C=C=CC1CO1.NCC(=O)CCl
Product: NC[C@](O)(CCl)CC#C[C@H]1CO1
Barrier: 30.4 ± 0.9 kcal/mol
Reaction energy: -17.6 ± 0.8 kcal/mol

Reactant: C=C=CC1CO1.NCC(=O)CCl
Product: C=C(CC1CO1)O/C(=C/Cl)CN
Barrier: 42.0 ± 0.8 kcal/mol
Reaction energy: -16.7 ± 0.8 kcal/mol

---

Reactant: C=CC(=N)C(=S)C=N
Product: N=CC1=[S+]CC=C1[NH-]
Barrier: 34.5 ± 2.1 kcal/mol
Reaction energy: 15.9 ± 2.1 kcal/mol

Reactant: C=CC(=N)C(=S)C=N
Product: C=CC#N.NC=C=S
Barrier: 50.3 ± 0.6 kcal/mol
Reaction energy: 17.8 ± 0.6 kcal/mol

Reactant: C=CC(=N)C(=S)C=N
Product: C#N.C=CC(=N)[C]S
Barrier: 57.9 ± 0.6 kcal/mol
Reaction energy: 55.1 ± 0.6 kcal/mol

Reactant: C=CC(=N)C(=S)C=N
Product: N=C=CCNC=C=S
Barrier: 58.4 ± 0.7 kcal/mol
Reaction energy: 24.5 ± 0.6 kcal/mol

---

Reactant: C=CC1=C(Cl)C(O)CC=C1
Product: C=CC1=CC=C[C@H](O)[C@@H]1Cl
Barrier: 43.2 ± 0.7 kcal/mol
Reaction energy: -1.9 ± 0.7 kcal/mol

Reactant: C=CC1=C(Cl)C(O)CC=C1
Product: C=CC1=C[C@H]2C[C@@]2(O)[C@@H]1Cl
Barrier: 62.0 ± 0.7 kcal/mol
Reaction energy: 10.3 ± 0.7 kcal/mol

Reactant: C=CC1=C(Cl)C(O)CC=C1
Product: C=CC1=CC[C@H]2[C@@H](O)[C@@]12Cl
Barrier: 62.9 ± 0.7 kcal/mol
Reaction energy: 14.6 ± 0.7 kcal/mol

Reactant: C=CC1=C(Cl)C(O)CC=C1
Product: C/C=C1\C=C[C@H]2[C@@H](O)[C@@]12Cl
Barrier: 95.8 ± 0.7 kcal/mol
Reaction energy: 12.3 ± 0.7 kcal/mol

Reactant: C=CC1=C(Cl)C(O)CC=C1
Product: O[C@H]1C[C@@H]2C[C@@H]3C(=C1Cl)[C@H]23
Barrier: 96.5 ± 2.1 kcal/mol
Reaction energy: 49.3 ± 0.7 kcal/mol

Reactant: C=CC1=C(Cl)C(O)CC=C1
Product: O[C@H]1C[C@H]2C[C@H]3C(=C1Cl)[C@@H]23
Barrier: 97.7 ± 2.1 kcal/mol
Reaction energy: 47.8 ± 0.7 kcal/mol

Reactant: C=CC1=C(Cl)C(O)CC=C1
Product: O[C@H]1C[C@H]2C=C3[C@H](C2)[C@@]31Cl
Barrier: 103.0 ± 2.1 kcal/mol
Reaction energy: 53.8 ± 0.7 kcal/mol

---

Reactant: CC1=NNN(C#CBr)OS1.CSNN1C=CP1
Product: CSNN1P=CC1/C(=C/Br)n1[nH]nc(C)so1
Barrier: 19.3 ± 1.3 kcal/mol
Reaction energy: -57.0 ± 1.2 kcal/mol

---

Reactant: CC(=O)C(C)(N)CO
Product: C/C(N)=C(\C)O.C=O
Barrier: 43.0 ± 0.6 kcal/mol
Reaction energy: 30.4 ± 0.6 kcal/mol

Reactant: CC(=O)C(C)(N)CO
Product: C=C(CO)C(C)=O.N
Barrier: 68.2 ± 0.6 kcal/mol
Reaction energy: 18.0 ± 0.6 kcal/mol

Reactant: CC(=O)C(C)(N)CO
Product: CC(=O)C(C)([NH3+])[CH-]O
Barrier: 70.9 ± 0.6 kcal/mol
Reaction energy: 66.4 ± 0.6 kcal/mol

Reactant: CC(=O)C(C)(N)CO
Product: CCC(N)(O)C(C)=O
Barrier: 92.1 ± 0.6 kcal/mol
Reaction energy: -4.7 ± 0.6 kcal/mol

Reactant: CC(=O)C(C)(N)CO
Product: CC(=N)C(C)=O.CO
Barrier: 106.6 ± 0.6 kcal/mol
Reaction energy: 22.7 ± 0.6 kcal/mol